Lowest calculated barriers found (gas phase, no zero-point energy; from a machine-learned potential, ±1.8 kJ/mol)

reaction, barrier, reaction energy (kJ/mol)
O/C=N/C=C/S -> O=CN/C=C/S | 149 | -40
O/C=N/C=C/S -> O/C=N/CC=S | 248 | 15